Calculated reactions (gas phase, no zero-point energy; relative to separate molecules; from a machine-learned potential, ±0.8 kcal/mol)

C=CC(=N)C=C.O=C1SSC1=S
* C=CC1=CCC2(SN1)SSC2=O, barrier 10 kcal/mol  ([4+2] cycloaddition)